Calculated relative energies of isomers, kJ/mol (gas phase, electronic energies; best shapes found)

C=CC(=O)P(CC)C(C)O  0
CCP(C1=CCO1)C(C)O  103 ± 3
CC=P(O)(CC)C1=CCO1  136 ± 3
CCOCC=C=PC(C)O  147 ± 3

---

C=C1CN(CO)S1  0
C=C1CN(O)CS1  13 ± 2
C=C(C)SCN=O  91 ± 2
C=C(CN=O)SC  94 ± 2
CC1=[S+]CN([O-])C1  172 ± 9

---

C=C(C)C1(CS)CCOC1=C  0
C=C(C)C1(CCO)CSC1=C  37 ± 3
C#CC(CS)(CCO)C(=C)C  121 ± 3

---

CC(=O)C1(Br)CC1  0
C=C(O)C(=C)CBr  14 ± 2
C=C(O)C1(Br)CC1  57 ± 2
CCC1(Br)CC1=O  85 ± 2
OC1(Br)CC12CC2  130 ± 2

---

C[C@H]1SC(=S)[C@@H](C)S1  0
C/C=C1\SCC(S)S1  37 ± 2
C/C=C(\SC)SC=S  101 ± 2
C=C[C@]1(SC)S[C@@H]1S  126 ± 2

---

N=CC(F)C(N)=S  0
N=C/C(F)=C(\N)S  43 ± 2
N=C/C(F)=C(/N)S  50 ± 2
NC1(S)NC=C1F  157 ± 2
[NH3+]C1([S-])NC=C1F  228 ± 2

---

C=C(Cl)[C@@H](Cl)[C@H](C)CN  0
CC(=C(Cl)Cl)C(C)CN  10 ± 3
C[C@H](CN)[C@H]1CC1(Cl)Cl  49 ± 3

---

CS[C@H]1[C@@H]2CC(=O)[C@H]1C2  0
CS[C@H]1C=C[C@@H]1C(C)=O  54 ± 3
CS[C@@H]1C=C[C@H]1CC=O  79 ± 3
CS[C@@H]1C2=C(O)C[C@@H]1C2  308 ± 3

---

CCC(C)C(=N)N  0
CCC(C)/N=C/N  25 ± 2
CCC(N)C(C)=N  42 ± 2
CCC(C)(N)C=N  49 ± 2
C/C=C(/C)C(N)N  71 ± 2
C=C(CC)C(N)N  73 ± 2
CC[C@]1(C)N[C@H]1N  105 ± 2

---

CCC1(C)CCC(C)(C)S1  0
CCC(C)(CC)CC(C)=S  82 ± 3
C=C(C)SC(C)(CC)CC  94 ± 3